Isomers by computed energy, kcal/mol (electronic energies, gas phase; best shapes found; ±0.4 kcal/mol)

N=C(N)CF < NC(N)=CF < NC1(F)CN1 < [NH-]/C([NH3+])=C/F < [NH-]/C([NH3+])=C\F
0.0, 10.6, 19.8, 55.7, 56.8